Calculated reactions, lowest barriers found (electronic energies, gas phase; reactants and products apart; closed-shell steps only)

**O=C1CSC(O)(Br)O1**

| product | barrier (kcal/mol) | reaction energy (kcal/mol) |
|---|---|---|
| Br.O=C1CSC(=O)O1 | 20 ± 1 | -7 ± 1 |
| O=C(Br)CSC(=O)O | 22 ± 1 | -11 ± 1 |
| O=C(O)CSC(=O)Br | 43 ± 1 | -13 ± 1 |
| O=C(Br)OC(=O)CS | 45 ± 1 | +1 ± 1 |


**[SiH3]CC(=S)Cl**

| product | barrier (kcal/mol) | reaction energy (kcal/mol) |
|---|---|---|
| C=C(Cl)S[SiH3] | 33 ± 1 | -5 ± 1 |
| C=C=S.[SiH3]Cl | 34 ± 1 | +1 ± 1 |
| Cl.[SiH3]C=C=S | 42 ± 1 | +18 ± 1 |
| SC1(Cl)C[SiH2]1 | 53 ± 1 | +18 ± 1 |
| [SiH3]/C=C(\S)Cl | 56 ± 1 | +7 ± 1 |
| ClC1C[SiH2]S1 | 57 ± 1 | -21 ± 1 |


**O[C@@H]1N[C@H](Br)[C@@]1([SiH3])C[SiH3]**

| product | barrier (kcal/mol) | reaction energy (kcal/mol) |
|---|---|---|
| N[C@H](Br)[C@]([SiH3])(C=O)C[SiH3] | 43 ± 1 | -9 ± 1 |
| O/C=C(\C[SiH3])C(Br)N[SiH3] | 52 ± 1 | -18 ± 1 |
| N=C/C(=C\O)C[SiH3].[SiH3]Br | 57 ± 1 | -22 ± 1 |
| O.[SiH3]C[C@@]1([SiH3])C=N[C@@H]1Br | 62 ± 1 | +19 ± 1 |
| O=CN[C@H](Br)[C@@H]([SiH3])C[SiH3] | 79 ± 1 | -22 ± 1 |


**C=C(CC)C(=N)NO**

| product | barrier (kcal/mol) | reaction energy (kcal/mol) |
|---|---|---|
| CC/C(C)=C(\[NH-])[NH+]=O | 48 ± 1 | +39 ± 2 |
| CCC1CN(O)C1=N | 72 ± 1 | +6 ± 1 |


**C[C@@H](Cl)[C@@]1(C)CC(=O)OCO1**

| product | barrier (kcal/mol) | reaction energy (kcal/mol) |
|---|---|---|
| C=C(CC(=O)OCO)C(C)Cl | 66 ± 1 | +8 ± 1 |
| C[C@@H](Cl)[C@@](C)(CC=O)OC=O | 67 ± 1 | +8 ± 1 |


**C=C(S)[SiH2]C.CP1CC1C#N**

| product | barrier (kcal/mol) | reaction energy (kcal/mol) |
|---|---|---|
| C[SiH2]C(=S)CC(=N)C1CP1C | 23 ± 1 | -8 ± 1 |
| C[SiH2]C(=S)C/N=C/C1CP1C | 37 ± 1 | -2 ± 1 |
| C[SiH2]C(C)(S)N=C=C1CP1C | 43 ± 1 | +14 ± 1 |
| C[SiH2]C(S)CN=C=C1CP1C | 48 ± 1 | +15 ± 1 |